[1,6] hydrogen shift, calculated barrier (gas phase, no zero-point energy; closed-shell steps only; from a machine-learned potential, ±2 kJ/mol)

barrier in kJ/mol
C=[BH-]C#CC(N)=[OH+] → CBC#CC(=N)O: 156
CC(CN=N)OCO → CC(C[NH+]=N)OC[O-]: 193
C#CO/C(=C/[SiH3])[SiH2]C → C=[C-]/[O+]=C(\C=[SiH2])[SiH2]C: 228
C#CC#CC(=O)C1=C(C)ON1 → C#CC=C=C([O-])C1=[NH+]OC1=C: 237